Isomers, calculated energies in eV (gas phase, no zero-point energy; best shapes found; from a machine-learned potential, ±0.03 eV)

| isomer | energy |
|---|---|
| CN[C@H](N)[C@]1(C)C=NCO1 | 0.00 |
| CN[C@@H]1NCO[C@]1(C)C=N | 0.19 |
| CN1[C@H](N)[C@@]2(C)OCN[C@@H]12 | 0.26 |

| isomer | energy |
|---|---|
| COC1=CC=CSC1F | 0.00 |
| F[C@H]1SCC=C[C@@]12CO2 | 0.49 |
| COC1=C(F)SCC=C1 | 0.54 |
| COC1=C[S+](F)C=C[CH-]1 | 0.74 |
| COC(/C=C\C=S)=C/F | 1.09 |
| C[S+]1C=CC=C([O-])C1F | 1.21 |
| COC1=CCC=[S+][C-]1F | 1.89 |

| isomer | energy |
|---|---|
| C=C=C/C=C(\N)C=O | 0.00 |
| CC1=CC1C(=N)C=O | 0.93 |
| C=C1[C@H]2C(=N)[C@@H](O)[C@@H]12 | 1.12 |

| isomer | energy |
|---|---|
| CC[C@H]1CC[C@H](/N=N\O)O1 | 0.00 |
| CC/C=C/CC(O)/N=N\O | 0.49 |
| CCC(CC)O/C=N/N=O | 0.57 |
| CCC(=O)CC/C=N\NO | 0.59 |